Calculated barriers (electronic energies, gas phase; relative to separate molecules; closed-shell steps only; machine-learned potential)

N=C(F)C1=COC1

| product | barrier (kcal/mol) | kind |
|---|---|---|
| C=C(C=O)C(=N)F | 28.2 ± 0.5 | ring opening |
| FC1=C2COC2N1 | 54.4 ± 0.5 | ring closure (ring of 4) |
| N=C=C(C=O)CF | 54.7 ± 0.5 |  |
| C#CC(=N)F.C=O | 69.5 ± 0.5 | retro-[2+2] cycloaddition |
| F/N=C\C1=COC1 | 107.9 ± 0.5 |  |


C[C@]1(O)C=CC[C@@H](N)S1

| product | barrier (kcal/mol) | kind |
|---|---|---|
| CC(=O)/C=C\CC(N)S | 48.5 ± 0.6 |  |
| CC1=CC=CC(N)S1.O | 65.0 ± 0.7 | loss of water |
| C[C@]12O[C@H]1CC[C@@H](N)S2 | 71.5 ± 0.6 |  |


CN(N)CC1CC1=O

| product | barrier (kcal/mol) | kind |
|---|---|---|
| CN1C[C@H]2C[C@@]2(O)N1 | 43.0 ± 0.6 |  |
| C=NCC1CC1=O.N | 75.9 ± 0.6 | loss of ammonia |
| C=C(C=O)CN(C)N | 76.2 ± 0.6 |  |
| CN(N)CC1=C(O)C1 | 87.5 ± 0.6 |  |


CC(=O)C#CC(C)(F)C(C)C

| product | barrier (kcal/mol) | kind |
|---|---|---|
| CC(=O)C#CC(C)=C(C)C.F | 60.6 ± 0.8 | loss of hydrogen fluoride |
| CC(O)=C=C1CC1(F)C(C)C | 77.3 ± 0.8 |  |
| CC(C)C(C)(F)/C=C1/CC1=O | 82.5 ± 2.1 |  |
| C#CC(C)=O.CC(C)=C(C)F | 97.7 ± 0.8 |  |


CO/C(Cl)=C(/CSC)C(=N)N

| product | barrier (kcal/mol) | kind |
|---|---|---|
| C[NH2+]C(=N)/C(CSC)=C(\[O-])Cl | 60.2 ± 0.8 | [1,5] shift of a group |
| CO/C(Cl)=C/CSC.N=C=N | 88.6 ± 0.8 |  |


C[C@H]1OC[C@]12CCO2

| product | barrier (kcal/mol) | kind |
|---|---|---|
| CCC1(C=O)CCO1 | 72.3 ± 2.0 |  |


C=C(C#N)CC.C=NC(C)(O)S

| product | barrier (kcal/mol) | kind |
|---|---|---|
| CCC1=C=NCN(C(C)(O)S)C1 | 37.7 ± 0.8 | [4+2] cycloaddition |
| C=NC(C)(S)OC(=N)C(=C)CC | 54.8 ± 0.8 | addition |
| C#CCC.CC(O)(S)NCC#N | 70.8 ± 0.8 |  |


CN1[C@H]2CS[C@]21C

| product | barrier (kcal/mol) | kind |
|---|---|---|
| CC1=[N+](C)[CH-]CS1 | 39.9 ± 2.1 | ring opening |
| C=CN(C)C(C)=S | 40.3 ± 2.1 |  |
| C=C1C(CS)N1C | 44.8 ± 0.6 |  |
| C/N=C(/C)C1CS1 | 51.2 ± 2.1 |  |
| C=NC1(C)CCS1 | 68.7 ± 0.5 |  |


C/C=C(/S)CS

| product | barrier (kcal/mol) | kind |
|---|---|---|
| CCC1(S)CS1 | 49.8 ± 0.4 |  |
| C=CC(=C)S.S | 56.3 ± 0.5 | loss of hydrogen sulfide |
| CCC(=S)CS | 56.4 ± 0.4 | [1,3] hydrogen shift |
| C=C(S)C(C)S | 60.1 ± 2.0 | [1,3] shift of a group |
| C=CC(=S)CS.[H][H] | 74.8 ± 0.4 | loss of hydrogen |
| C/C=C(/S)[CH-][SH2+] | 78.2 ± 0.5 |  |


NC1(F)C=CCON1

| product | barrier (kcal/mol) | kind |
|---|---|---|
| F.N=C1C=CCON1 | 32.6 ± 0.6 | loss of hydrogen fluoride |
| F.NC1=NOCC=C1 | 32.8 ± 0.6 | loss of hydrogen fluoride |
| C=CCC(N)(F)N=O | 56.5 ± 0.6 |  |
| NC1(F)C=C[CH-]O[NH2+]1 | 63.5 ± 0.6 | hydrogen shift |
| NC(N)(F)/C=C\C=O | 63.8 ± 2.1 |  |


CC1CC=C=C(C=C=O)C1

| product | barrier (kcal/mol) | kind |
|---|---|---|
| C[C@H]1CC=C2/C(=C/C=O)[C@@H]21 | 47.8 ± 0.5 |  |
| C=C(C)CC=C=CC=C=O | 59.3 ± 0.5 |  |


CN1CC1CC#CN

| product | barrier (kcal/mol) | kind |
|---|---|---|
| C/N=C(/C)CC#CN | 63.3 ± 2.1 |  |
| C=NC(C)CC#CN | 69.3 ± 2.1 |  |
| CN1CC1CC=C=N | 74.9 ± 0.6 |  |
| CN1[C@H]2C(N)=CC[C@H]21 | 76.2 ± 2.1 |  |
| CN1CC(N)=C2CC21 | 79.3 ± 0.6 |  |